Lowest calculated barriers found (gas phase, electronic energies; products apart; closed-shell steps only; from a machine-learned potential)

reaction, barrier, reaction energy (kcal/mol)
CCC(F)(OC)C(C)=S -> C=O.CC/C(F)=C(/C)S | 47.6 ± 0.6 | 18.7 ± 0.6
CCC(F)(OC)C(C)=S -> C=C.CO/C(F)=C(\C)S | 57.2 ± 0.6 | 36.6 ± 0.6
CCC(F)(OC)C(C)=S -> C=C(S)C(F)(CC)OC | 59.5 ± 0.7 | 1.4 ± 0.6
CCC(F)(OC)C(C)=S -> CC[C@@]1(F)OCS[C@H]1C | 60.4 ± 2.1 | -16.5 ± 0.7
CCC(F)(OC)C(C)=S -> C/C=C(\F)C(C)=S.CO | 73.6 ± 0.7 | 20.5 ± 0.6
CCC(F)(OC)C(C)=S -> CCC(=O)C(C)=S.CF | 79.9 ± 0.6 | 9.6 ± 0.6
BrC1=CCC2(CCCO2)C[SiH2]1 -> OCCCC1=CC=C(Br)[SiH2]C1 | 60.7 ± 0.8 | 9.7 ± 0.8
BrC1=CCC2(CCCO2)C[SiH2]1 -> OCCC[C@@]12CC=C(Br)[Si@@H]1C2 | 68.7 ± 0.8 | 30.2 ± 0.8
BrC1=CCC2(CCCO2)C[SiH2]1 -> C=CC(Br)[SiH2]/C=C1/CCCO1 | 83.1 ± 0.8 | 15.4 ± 0.8
BrC1=CCC2(CCCO2)C[SiH2]1 -> C=CC(Br)[SiH2]/C=C1\CCCO1 | 84.6 ± 0.8 | 15.4 ± 0.8
BrC1=CCC2(CCCO2)C[SiH2]1 -> O=CCCC1CC=C(Br)[SiH2]C1 | 87.2 ± 2.1 | 3.3 ± 0.8
BrC1=CCC2(CCCO2)C[SiH2]1 -> CCCOC1=C[SiH2]C(Br)=CC1 | 105.6 ± 0.8 | 9.8 ± 0.8
CC/C=C(\C=O)C(N)O -> C/C=C\C(=C/O)C(N)O | 38.0 ± 0.6 | 8.5 ± 0.6
CC/C=C(\C=O)C(N)O -> CCC=C=CO.NC=O | 48.5 ± 0.6 | 26.1 ± 0.6
CC/C=C(\C=O)C(N)O -> CC/C=C1/[C@H](N)O[C@@H]1O | 56.1 ± 0.6 | 13.5 ± 0.6
CC/C=C(\C=O)C(N)O -> CC/C=C(/C=N)C=O.O | 59.6 ± 0.6 | 12.9 ± 0.6
CC/C=C(\C=O)C(N)O -> NC(O)/C(=C/O)C1CC1 | 66.3 ± 0.6 | 17.3 ± 0.6
CC/C=C(\C=O)C(N)O -> CCC[C@@]1(C=O)O[C@@H]1N | 78.8 ± 0.6 | 13.0 ± 0.6